Loss of propene: 6 computed examples (electronic energies, gas phase; closed-shell steps only; ±0.6 kcal/mol)

barrier in kcal/mol
- CCCN/C(CC)=N/C → C=CC.CCC(=N)NC: 56
- C#CC(CCl)C(C)C → C=C=CCCl.C=CC: 61
- CCCNCC(C)C → C=CC.CC(C)CN: 74
- C=CCC1(N)CC1 → C=CC.N=C1CC1: 61
- C/C=C/C(CF)C(C)C → C=CC.CC/C=C/CF: 61
- C#CC(Cl)(NC)C(C)C → C=C=C(Cl)NC.C=CC: 65